Isomers, calculated energies in kJ/mol (gas phase, electronic energies; best shapes found; ±2 kJ/mol)

O=C1CC=NCC1  0
OC1=CC=NCC1  21
OC1=CCN=CC1  32
[C-]#[N+]CCC(C)=O  61
C=N/C=C\C(C)=O  75
O[C@]12CC=N[C@H]1C2  94
C=C/N=C\CC=O  108
C=NC1CC(=C)O1  150

CC(/C=C\CC=O)N=N  0
CC1=C=CCCON1N  221
CC1=[C-]C2CCON1[NH2+]2  340

C[C@]12C=CS[C@H]1C2  0
C=C/C(C)=C\C=S  23
CC1=C[CH-][S+]=CC1  72
C[C@]12C[C@@H]3S[C@H]1[C@@H]32  134

COc1ccc(C2CS2)cc1  0
C=C(S)c1ccc(OC)cc1  3
COc1ccc(/C=C/S)cc1  4
COc1ccc(CC=S)cc1  11
COC1=CC/C(=C\C=S)C=C1  100
CO[C@@H]1C=C[C@]2(C=C1)[C@H]1S[C@H]12  263

FC1C=C(Br)C(=C=S)C1  0
FC1=CC(Br)(C=C=S)C1  108
F[C@H]1C=C(Br)[C@@H]1C=C=S  113
F[C@H]1C=C(Br)[C@@H]1C#CS  168
FC1=CC(Br)(C#CS)C1  170
F[C@H]1C[C@]2(Br)C(=C=S)[C@H]12  173
F[C@@]12C[C@@]3(Br)[C@@H]1[C@@]23C=S  266

CC(=S)C(=O)NCO  0
CC1(S)OCOC1=N  45
CC(=S)C(=N)OCO  60

O=C=NC1=CC1Cl  0
O=C(Cl)N=C1C=C1  26
O=C/N=C1C=C/1Cl  65
O=C=N[C]/C=C/Cl  80

O=C1NCCNC1(CCl)CBr  0
O=C=NCCNC(CCl)CBr  44
OC1=NCCNC1(CCl)CBr  45
C=NC(CCl)(CBr)/C(O)=N\C  149
OC1=N[CH-]C[NH2+]C1(CCl)CBr  299

CS(=O)(=O)C1CS1  0
CS(=O)(=O)CC=S  4
C=C(S)S(C)(=O)=O  6
CS(=O)(=O)/C=C\S  8
C=S(=O)(O)C1CS1  191
CS(=O)(O)=C1CS1  215

C=C=C(Cl)OC=O  0
C=C=C1OC(Cl)O1  101
C=C(Cl)[C-]1OC=[O+]1  178
C=C[C-]1OC(Cl)=[O+]1  201